Loss of formaldehyde, calculated barrier and reaction energy (electronic energies, gas phase; reactants and products apart; closed-shell steps only; from a machine-learned potential, ±0.5 kcal/mol)

barrier, reaction energy in kcal/mol
COCc1ccc(C#N)cc1>>C=C1C=CC(C#N)=CC1.C=O  65  40
BC.COCc1ccc(C)cc1>>BC.C=O.Cc1ccc(C)cc1  77  8
COOC(C)=C=CBr>>C=O.CC(=O)/C=C\Br  16  -68
CC(C#CCCO)CO>>C=C=CC(C)CO.C=O  48  24
BrCOCC1CO1>>BrCC1CO1.C=O  70  12
C=C1C(=O)C1OC>>C=O.CC1=CC1=O  42  -6
CCN(CO)C(=O)F>>C=O.CC/N=C(/O)F  35  38
CN(C)COCF>>C=O.CN(C)CF  50  14
CC(C)CC(=N)CO>>C=O.CC(C)CC=N  99  25
O=CCOCC(=O)O>>C=O.O=C1COCO1  82  19
C=C(NCO)C(=O)CC>>C=C(N)C(=O)CC.C=O  49  18
CC#CCOCCl>>C=C=C(C)Cl.C=O  50  14
CN(C)COCS>>C=O.CN(C)CS  65  14
COCc1cccs1>>C=C1CC=CS1.C=O  59  28
OCCCOCCO>>C=O.COCCCO  87  22